Easiest computed reactions found for CCC(C)=O, by partner (electronic energies, gas phase; relative to separate molecules; ±0.5 kcal/mol)

| partner | products | barrier (kcal/mol) | reaction energy (kcal/mol) |
|---|---|---|---|
| 2-methoxybutadiene | C=C(CCOC(=C)CC)OC | 46.5 | -2.3 |
| imidazole | CC[C@](C)(O)[C@H]1C=NC=N1 | 38.9 | 3.9 |
| hydrogen sulfide | CCC(C)(O)S | 37.5 | -7.8 |
| methanethiol | CCC(C)(O)SC | 36.1 | -10.8 |
| cyclopentadiene | CC[C@]1(C)O[C@H]2C=C[C@@H]1C2 | 28.6 | -3.7 |